Loss of chloromethane, calculated barrier and reaction energy (electronic energies, gas phase; products apart; closed-shell steps only; machine-learned potential)

barrier, reaction energy in kcal/mol
COC(S)(/C=N/O)CCl → CCl.COC(=S)/C=N/O: 79.7 ± 0.6, 10.3 ± 0.6
CCC1(Cl)OCCO1 → C=C1OCCO1.CCl: 89.0 ± 0.6, 29.4 ± 0.6
CN(C=N)C(=O)Cl → CCl.N=CN=C=O: 87.2 ± 0.5, 14.7 ± 0.5
CC(C)=C(Cl)Br → CC#CBr.CCl: 125.2 ± 2.0, 41.4 ± 0.4